Loss of acetone: 6 computed examples (gas phase, electronic energies; products apart; closed-shell steps only; from a machine-learned potential, ±3 kJ/mol)

barrier, reaction energy in kJ/mol
C=NCOC(C)(C)O → C=NCO.CC(C)=O: 186, 44
CC(C)(O)C(Cl)=C=CCl → CC(C)=O.ClC=C=CCl: 322, 60
CC(C)(O)C(Cl)=C=CCl → CC(C)=O.ClC#CCCl: 210, 79
C=C(C)OC(C)(F)CCCC → C=C(F)CCCC.CC(C)=O: 218, 43
CCCSC(C)(C)O → CC(C)=O.CCCS: 196, 44
C=C(C)OC(C)(F)CCCC → CC(C)=O.CCC/C=C(\C)F: 211, 39